Computed activation energies (electronic energies, gas phase; relative to separate molecules; ±0.6 kcal/mol)

Reactant: C#CC=O.C=[N+](C)[O-]
Product: CN1CC(C=O)=CO1
Barrier: 8.5 kcal/mol

Reactant: C#CC=O.C=[N+](C)[O-]
Product: CN1COC=C=CO1
Barrier: 18.4 kcal/mol

Reactant: C#CC=O.C=[N+](C)[O-]
Product: C#CC(=O)CN(C)O
Barrier: 31.3 kcal/mol